Loss of hydrogen cyanide, calculated barrier and reaction energy (electronic energies, gas phase; products apart; closed-shell steps only)

barrier, reaction energy in kJ/mol
C=NC(OCCC)C(=C)Cl | C#N.CCCO/C=C(/C)Cl | 200 ± 3 | 5 ± 3
C=NC(CC)C(C)=C=O | C#N.CC/C=C(/C)C=O | 202 ± 3 | -4 ± 3
C=NN(C)C(=C)CON | C#N.C=C(CON)NC | 251 ± 3 | -63 ± 3
CO/C(=C/CN)OC#N | C#N.COC(=O)/C=C/N | 174 ± 3 | -128 ± 3
CC(CO)C(=N)C=N | C#N.CC(C=N)CO | 403 ± 9 | 41 ± 2
CCC(C=N)C(C)(C)SBN | C#N.CCCC(C)(C)SBN | 419 ± 3 | 32 ± 3